Isomers, calculated energies in kJ/mol (electronic energies, gas phase; best shapes found; from a machine-learned potential, ±3 kJ/mol)

isomer,energy
[O+]#CN1[BH-]=CCC1,0
C1#[N+]CCC2O[BH-]12,30
B1C2=NCCC1O2,193

isomer,energy
C=CCC(C)/C(N)=N/OC,0
C=C1C[C@H](C)[C@@]1(N)NOC,94
CON1[C@@]2(C)C[C@H](C)[C@@]12N,121